Easiest reactions found, calculated (electronic energies, gas phase; reactants and products apart; closed-shell steps only; from a machine-learned potential)

Reactions of C#COSC.CCOC1CN1

| product | barrier (kcal/mol) | reaction energy (kcal/mol) |
|---|---|---|
| CSO[C]CCCOC1CN1 | 58 ± 2 | -3 ± 1 |

Reactions of CC(C)(C)C=O.SC1=C2CN2C1

| product | barrier (kcal/mol) | reaction energy (kcal/mol) |
|---|---|---|
| CC(C)(C)COC12CN1CC2=S | 25 ± 1 | -60 ± 1 |

Reactions of C=C(Cl)C(=C)C#CC

| product | barrier (kcal/mol) | reaction energy (kcal/mol) |
|---|---|---|
| CC#CC1=C(Cl)CC1 | 42 ± 1 | 5 ± 1 |
| C=C=C=C(C)C(=C)Cl | 71 ± 1 | 10 ± 1 |
| C#CC(=C)C#CC.Cl | 75 ± 1 | 33 ± 1 |
| C#CCl.C=C=C=CC | 91 ± 1 | 61 ± 1 |

Reactions of C=C1CC(CCC)([SiH2]N)O1

| product | barrier (kcal/mol) | reaction energy (kcal/mol) |
|---|---|---|
| C=C(O)C/C(CCC)=[SiH]/N | 66 ± 1 | 8 ± 1 |
| C=C1CC(CCC)O1.N=[SiH2] | 86 ± 1 | 49 ± 1 |